Lowest calculated barriers found (electronic energies, gas phase; relative to the pair in contact; products in contact; ±0.8 kcal/mol)

Reactant: FCc1ccccn1.[NH4+]
Product: FCc1cccc[nH+]1.N
Barrier: 0 kcal/mol
Reaction energy: -2 kcal/mol

Reactant: [CH2-]C#N.c1ccc(C2CC2)nc1
Product: N#CCC1C=C[N-]C(C2CC2)=C1
Barrier: 12 kcal/mol
Reaction energy: -3 kcal/mol

Reactant: [CH2-]C#N.c1ccc(C2CC2)nc1
Product: N#CCC1C=CC=C(C2CC2)[N-]1
Barrier: 17 kcal/mol
Reaction energy: -1 kcal/mol

Reactant: [CH2-]C#N.c1ccc(C2CC2)nc1
Product: N#CCC1C=C[CH-]N=C1C1CC1
Barrier: 19 kcal/mol
Reaction energy: 7 kcal/mol

Reactant: [CH2-]C#N.c1ccc(C2CC2)nc1
Product: CC#N.[c-]1ccnc(C2CC2)c1
Barrier: 20 kcal/mol
Reaction energy: 16 kcal/mol

Reactant: [CH2-]C#N.c1ccc(C2CC2)nc1
Product: C1=CC=C(C2CC2)[N-]C=1.CC#N
Barrier: 21 kcal/mol
Reaction energy: 18 kcal/mol

Reactant: [CH2-]C#N.c1ccc(C2CC2)nc1
Product: N#CCCC/C=C1\C=CC=C[N-]1
Barrier: 26 kcal/mol
Reaction energy: -21 kcal/mol

Reactant: [CH2-]C#N.c1ccc(C2CC2)nc1
Product: C#C[N-]C1C=NC(C2CC2)=CC1
Barrier: 69 kcal/mol
Reaction energy: 49 kcal/mol